Calculated barriers (gas phase, no zero-point energy; machine-learned potential)

{
 "reactant": "CC(C(=O)C(=O)CO)=C(S)S",
 "reactions_ev": [
  {
   "product": "C/C(C(=S)S)=C(/O)C(=O)CO",
   "barrier": 0.08,
   "error": 0.03,
   "type": "[1,5] hydrogen shift"
  },
  {
   "product": "CC(C(=O)C(=O)CO)C(=S)S",
   "barrier": 2.28,
   "error": 0.03,
   "type": "[1,3] hydrogen shift"
  },
  {
   "product": "CC1C(=O)C(=O)COC1(S)S",
   "barrier": 2.82,
   "error": 0.03
  }
 ]
}

---

{
 "reactant": "C/C=C(\\C(=O)O)C(C)=S",
 "reactions_ev": [
  {
   "product": "C=CC(C(C)=S)=C(O)O",
   "barrier": 1.55,
   "error": 0.03,
   "type": "[1,5] hydrogen shift"
  },
  {
   "product": "CC=C=C(C)S.O=C=O",
   "barrier": 1.58,
   "error": 0.03,
   "type": "loss of carbon dioxide"
  },
  {
   "product": "C=CC(=C=O)C(C)=S.O",
   "barrier": 2.41,
   "error": 0.03,
   "type": "loss of water"
  },
  {
   "product": "CCC1(C(C)=S)OC1=O",
   "barrier": 2.79,
   "error": 0.03
  },
  {
   "product": "C/C=C/C(C)=S.O=C=O",
   "barrier": 2.87,
   "error": 0.03,
   "type": "loss of carbon dioxide"
  },
  {
   "product": "C/C=C1\\C(=O)OSC1C",
   "barrier": 3.77,
   "error": 0.09
  }
 ]
}

---

{
 "reactant": "C/C=C\\SC(C)CCC",
 "reactions_ev": [
  {
   "product": "C/C=C/CC.CCC=S",
   "barrier": 2.13,
   "error": 0.03
  },
  {
   "product": "C=CCCC.CCC=S",
   "barrier": 2.14,
   "error": 0.03
  },
  {
   "product": "C=CC=S.CCCCC",
   "barrier": 2.79,
   "error": 0.09
  }
 ]
}

---

{
 "reactant": "C=C1N=C(C)C=CN1",
 "reactions_ev": [
  {
   "product": "C=C=N/C(C)=C\\C=N",
   "barrier": 1.81,
   "error": 0.02,
   "type": "ring opening"
  },
  {
   "product": "Cc1ccnc(C)n1",
   "barrier": 2.19,
   "error": 0.02,
   "type": "[1,3] hydrogen shift"
  },
  {
   "product": "C=C1N=CC=C(C)N1",
   "barrier": 2.77,
   "error": 0.02,
   "type": "[1,5] hydrogen shift"
  },
  {
   "product": "CC1=C[C@H]2N[C@]23CN13",
   "barrier": 3.72,
   "error": 0.03
  }
 ]
}

---

{
 "reactant": "C=CN(C)C#CCN1C=CC1",
 "reactions_ev": [
  {
   "product": "C=C/C=N/CC#CN(C)C=C",
   "barrier": 1.26,
   "error": 0.03,
   "type": "ring opening"
  },
  {
   "product": "C=C=C(C1C=NC1)N(C)C=C",
   "barrier": 1.35,
   "error": 0.03,
   "type": "[3,3] sigmatropic shift"
  }
 ]
}

---

{
 "reactant": "CCC(N)C#CCOC",
 "reactions_ev": [
  {
   "product": "C=C=CC(N)CC.C=O",
   "barrier": 2.13,
   "error": 0.03,
   "type": "loss of formaldehyde"
  },
  {
   "product": "CCC1[C-]=C(COC)[NH2+]1",
   "barrier": 2.59,
   "error": 0.03,
   "type": "ring closure (ring of 4)"
  },
  {
   "product": "C#CCOC.CCC=N",
   "barrier": 3.23,
   "error": 0.03
  },
  {
   "product": "C=C=C(OC)C(N)CC",
   "barrier": 3.28,
   "error": 0.03,
   "type": "[1,3] shift of a group"
  },
  {
   "product": "C/C=C/C#CCOC.N",
   "barrier": 3.33,
   "error": 0.03,
   "type": "loss of ammonia"
  },
  {
   "product": "COC[C@H]1CC[C@H]2[NH2+][C-]12",
   "barrier": 3.34,
   "error": 0.03
  },
  {
   "product": "CCC1N/C1=C/COC",
   "barrier": 3.95,
   "error": 0.03
  },
  {
   "product": "CC.COCC#CC=N",
   "barrier": 4.67,
   "error": 0.03,
   "type": "loss of ethane"
  }
 ]
}